[1,3] hydrogen shift: 4 computed examples (gas phase, electronic energies; closed-shell steps only)

(barrier, reaction energy; kcal/mol)
CSC(=O)C=S | CSC(O)=C=S | 65.6 ± 2.1 | 23.0 ± 0.4
CC(=S)[C@@]1(C)C[C@H](C)[C@@H]1Cl | C=C(S)[C@@]1(C)C[C@H](C)[C@@H]1Cl | 59.9 ± 0.7 | 4.0 ± 0.7
CNOC(=O)C(C)F | CNO/C(O)=C(/C)F | 78.0 ± 0.6 | 25.4 ± 0.6
C[C@@]1(F)O[C@H](Br)N=C1O | C[C@@]1(F)O[C@H](Br)NC1=O | 46.6 ± 0.6 | -9.0 ± 0.6